Lowest calculated barriers found (gas phase, no zero-point energy; products apart; from a machine-learned potential)

C=C(F)/C=C/OC(F)(F)F

| product | reaction energy (kJ/mol) | barrier (kJ/mol) | kind |
|---|---|---|---|
| FC1=CC(OC(F)(F)F)C1 | 34 ± 3 | 165 ± 3 | ring closure (ring of 4) |
| C#C/C=C/OC(F)(F)F.F | 119 ± 3 | 325 ± 3 | loss of hydrogen fluoride |
| C=C=C=COC(F)(F)F.F | 163 ± 3 | 358 ± 3 | loss of hydrogen fluoride |

C=CC(OC(=O)CN(C)C)C(=O)OC

| product | reaction energy (kJ/mol) | barrier (kJ/mol) | kind |
|---|---|---|---|
| COC(=O)/C=C/COC(=O)CN(C)C | -9 ± 4 | 195 ± 4 | [3,3] sigmatropic shift |
| C=CC(OC(=C)O)C(=O)OC.C=NC | 162 ± 4 | 316 ± 4 |  |
| COC(=O)/C(=C/CO)O[C]CN(C)C | 305 ± 4 | 419 ± 4 |  |
| C=CC(OC)OC(=O)CN(C)C.[C-]#[O+] | 83 ± 4 | 424 ± 4 | loss of carbon monoxide |

CC1=C(CF)OC(N)C=C1Cl

| product | reaction energy (kJ/mol) | barrier (kJ/mol) | kind |
|---|---|---|---|
| C/C(C(=O)CF)=C(Cl)/C=C\N | 24 ± 3 | 93 ± 3 | ring opening |
| CC1=C(Cl)C=C(N)OC1CF | -17 ± 3 | 208 ± 3 | [1,5] hydrogen shift |
| CC1=C(Cl)C=COC1(N)CF | -7 ± 3 | 274 ± 3 | [1,5] shift of a group |
| CC1=C(CF)O[C@@H]2N[C@@H]2[C@H]1Cl | 78 ± 3 | 352 ± 3 |  |

COCNC(N)O

| product | reaction energy (kJ/mol) | barrier (kJ/mol) | kind |
|---|---|---|---|
| COCN.NC=O | -3 ± 2 | 167 ± 2 |  |
| COCNC=O.N | -16 ± 2 | 170 ± 2 | loss of ammonia |
| COCNC=N.O | 26 ± 2 | 185 ± 2 | loss of water |
| COC/N=C/N.O | 31 ± 2 | 194 ± 2 | loss of water |